Isomers, calculated energies in kcal/mol (gas phase, electronic energies; best shapes found)

COC1CCNC1 < COC1[CH-]C[NH2+]C1 < CO[C-]1CC[NH2+]C1
0.0, 66.0 ± 0.5, 73.1 ± 0.5

CCC1=CCC(O)(CCCl)O1 < C=CC(CC)OC(=O)CCCl < CC/C=C/COC(=O)CCCl < CC[C@@H]1O/C(=C/CCl)O[C@@H]1C < C=CC(CC)O/C(O)=C\CCl
0.0, 0.2 ± 0.8, 1.4 ± 0.8, 9.9 ± 0.8, 26.6 ± 0.8

C=C(Cl)/C=C/[Si](C)(C)C < C[Si](C)(C)C1C=C(Cl)C1 < C/C(Cl)=C/C1C[Si]1(C)C < CC/C(Cl)=C\C=[Si](C)C
0.0, 9.5 ± 0.6, 17.8 ± 0.6, 25.5 ± 0.6

C=C(C=O)C1C=CC=C1 < O=CC1=CC2CC2=CC1 < C#CC/C=C/C(=C)C=O < C#CCC1C=C(C=O)C1
0.0, 25.4 ± 0.4, 30.8 ± 0.4, 40.5 ± 0.4

O=C=C1SCC(F)S1 < [O-]/C=C1/SC(F)C=[S+]1 < O=C=C=[S+]CC(F)[S-]
0.0, 13.7 ± 0.6, 55.6 ± 2.1

CN(C)[Si]1(C)CO1 < C[N+]1(C)C[Si]1(C)[O-] < C=[Si](OC)N(C)C < C=[Si](CO)N(C)C
0.0, 0.6 ± 0.5, 12.8 ± 0.5, 40.8 ± 0.5

C#CCCC(=O)OC/C=C\C(=O)OC < C#CCCC(=O)OC(C=C)C(=O)OC < C=C=COC(=C)OC(C=C)C(=O)OC
0.0, 2.1 ± 0.6, 43.4 ± 0.6

CCC/C=C/C(F)=S < CCCC(F)C=C=S < C[C@@H]1C[C@@H]1/C=C(\F)S
0.0, 11.2 ± 0.6, 18.2 ± 0.6

C=CC(CCl)OC(=O)C[SiH3] < O=C(C[SiH3])OC/C=C\CCl < C[C@@H]1O/C(=C\[SiH3])O[C@@H]1CCl < C=CC(CCl)O/C(O)=C/[SiH3]
0.0, 0.7 ± 0.7, 7.6 ± 0.7, 24.0 ± 0.7

O=C1C=NCC(CO)=C1S < O=C1CNC/C(=C/O)C1=S < O=C1CN=C(CO)CC1=S < O=C1CNC/C(=C\O)C1=S < C=[N+]1CC(=O)C([S-])=C1CO < OCC12CN1C=C(O)C2=S < O=C1CN2CC2(CO)C1=S < [O-]C1=C[NH+]2CC2(CO)C1=S
0.0, 1.7 ± 0.7, 6.4 ± 0.7, 9.8 ± 0.7, 18.0 ± 0.7, 18.5 ± 0.7, 22.4 ± 0.7, 52.4 ± 0.7